[4+2] cycloaddition, calculated reaction energy (gas phase, no zero-point energy; relative to separate molecules; ±4 kJ/mol)

(reaction energy; kJ/mol)
C#CCC(=O)SC.c1c[nH]cn1 → CSC(=O)CC1=C[C@H]2N=C[C@@H]1N2: -43
Cc1c[nH]c(=O)nn1.N=C1N=CCP1 → CC1=NN2C(=O)N[C@H]1N[C@]21N=CCP1: -49
C=CC(=C)C.CSC(=O)CC(C)=O → CSC(=O)CC1(C)CC(C)=CCO1: -91
C=CC=C.CSC(=O)CC(F)F → CSC1(CC(F)F)CC=CCO1: -58
C=C/C=C\OC.CSC(=O)Cc1ccco1 → C=C[C@H]1[C@@H](OC)[C@H]2C=C[C@]1(CC(=O)SC)O2: -38
C=C/C=C/OC.CSC(=O)CC1CC1 → CO[C@H]1C=CC[C@@](CC2CC2)(SC)O1: -56